Computed barriers for different R in [R]CC=O with cyclopentadiene (addition) (gas phase, no zero-point energy; relative to separate molecules; lowest routes found)

R = methoxymethyl: C1=CCC=C1.COCCC=O → COCCC(O)C1C=CC=C1

barrier, reaction energy (kJ/mol)
- methoxymethyl  135 ± 2  -65 ± 2
- chloromethyl  119 ± 3  -65 ± 3
- vinyl  119 ± 2  -62 ± 2
- silyl  118 ± 3  -53 ± 3
- fluoro  109 ± 3  -77 ± 3
- hydroxy  118 ± 2  -61 ± 2
- H  118 ± 1  -58 ± 1
- amino  118 ± 3  -57 ± 3